Reactions found by calculation (gas phase, no zero-point energy; products apart; closed-shell steps only; from a machine-learned potential, ±1.5 kJ/mol)

CCC(=[O:1])[CH:2]1CCCC1>>CCC([OH:1])=[C:2]1CCCC1
broken C2-H3; formed O1-H3
barrier 304 kJ/mol, energy change 40 kJ/mol

C[CH2:1]C(C1CCCC1)=[O:2]>>C/[CH:1]=C(/C1CCCC1)[OH:2]
broken C1-H3; formed O2-H3
barrier 307 kJ/mol, energy change 47 kJ/mol

CC[C:1](=O)[CH:2]1CCC[CH2:3]1>>C1C[CH:2]=[CH:3]C1.CC[CH:1]=O
broken C1-C2, C3-H4; formed C1-H4
barrier 350 kJ/mol, energy change 119 kJ/mol

O=[C:3](C1CCCC1)[CH2:2][CH3:1]>>O=[CH:3]C1CCCC1.[CH2:1]=[CH2:2]
broken C1-H4, C2-C3; formed C3-H4
barrier 359 kJ/mol, energy change 137 kJ/mol

C[CH2:1][C:2](=O)[CH:3]1CCCC1>>C[CH3:1].O=[C:2]=[C:3]1CCCC1
broken C1-C2, C3-H4; formed C1-H4
barrier 369 kJ/mol, energy change 123 kJ/mol

C[CH2:1][C:2](=O)[CH:3]1CCCC1>>C1CC[CH2:3]C1.C[CH:1]=[C:2]=O
broken C1-H4, C2-C3; formed C3-H4
barrier 384 kJ/mol, energy change 132 kJ/mol